Computed reactions and their energies (gas phase, no zero-point energy; products apart; closed-shell steps only; from a machine-learned potential, ±3 kJ/mol)

Reactions of Cc1ccc(CCCl)cc1
- C=Cc1ccc(C)cc1.Cl: ΔE 72 kJ/mol
- ClCCC1=C[C@H]2C[C@H]2C=C1: ΔE 158 kJ/mol
- C[C@@H]1C=C[C@@]2(C=C1)C[C@H]2Cl: ΔE 179 kJ/mol
- C=C1C=CC(CCCl)=CC1: ΔE 134 kJ/mol
- CC1C=CC(=CCCl)C=C1: ΔE 121 kJ/mol
Reactions of OC12C=NCCC1=CCC2
- C1=NCCC2=CCC=C12.O: ΔE 22 kJ/mol
- C1=NC=C2CCC=C2C1.O: ΔE 26 kJ/mol
- C1=NCC[C@]23CCC[C@]12O3: ΔE 22 kJ/mol
- CC/C=C1/CCN=CC1=O: ΔE 12 kJ/mol
- O=C1/C=N\CC/C=C/CC1: ΔE 67 kJ/mol
Reactions of C/C(CO)=C(\C)CCF
- C=C/C(C)=C(/C)CO.F: ΔE 40 kJ/mol
- C=C(C)/C(C)=C/CF.O: ΔE 32 kJ/mol
- C/C=C(/C)CCF.C=O: ΔE 76 kJ/mol
- C=C(C)/C(C)=C\CF.O: ΔE 37 kJ/mol
- CC/C(C)=C(/C)C=O.F: ΔE -18 kJ/mol
- C/C=C(\C)CCF.C=O: ΔE 78 kJ/mol